Ring closure (ring of 5), calculated barrier and reaction energy (gas phase, no zero-point energy; closed-shell steps only)

(barrier, reaction energy; kcal/mol)
C#CN(C)C#CCC → CCC1=C=[N+](C)[C-]=C1: 64.1 ± 2.1, 20.5 ± 2.1
BOC(=O)C(=O)F → O=C1O[BH2-][O+]=C1F: 1.6 ± 0.5, -2.6 ± 0.5
N=NC1=NC(O)=CC1 → OC1=NC2=NNC1C2: 77.5 ± 2.1, 60.4 ± 2.1
N=C=CCCN → [NH-]C1=CCC[NH2+]1: 19.8 ± 0.4, 14.4 ± 0.4